Loss of formic acid: 4 computed examples (electronic energies, gas phase; products apart; closed-shell steps only; ±1.4 kJ/mol)

(barrier, reaction energy; kJ/mol)
C=C(CO)C(=C)OCO | C=C=C(C)CO.O=CO | 251 | 15
CC([SiH3])OCOCO | COC(C)[SiH3].O=CO | 294 | -24
C[C@H]1CO[C@H](O)O1 | CC1CO1.O=CO | 322 | 94
C[C@H]1CO[C@H](O)O1 | CC(C)=O.O=CO | 346 | -26